Isomers by computed energy, kcal/mol (gas phase, no zero-point energy; best shapes found; from a machine-learned potential, ±0.5 kcal/mol)

[C-]#[N+][C@H](Br)[C@H](C)O  0.0
C[C@@H](Br)[C@@]1(O)C=N1  11.5
C[C@H](O)[C@]1(Br)C=N1  16.2
C[C@@H]1O[C@@H]2N[C@@]21Br  23.6